Computed reactions, easiest found (gas phase, electronic energies; relative to the pair in contact; products in contact)

Start: BrC1CO1.[F-]

| product | reaction energy (kJ/mol) | barrier (kJ/mol) |
|---|---|---|
| O=CCF.[Br-] | -222 ± 2 | 25 ± 2 |

Start: CS(=O)C1CO1.[F-]

| product | reaction energy (kJ/mol) | barrier (kJ/mol) |
|---|---|---|
| CS(=O)C([O-])CF | -68 ± 2 | 45 ± 2 |
| CS(=O)C(F)C[O-] | -13 ± 2 | 92 ± 2 |
| C=C([O-])S(C)=O.F | -148 ± 2 | 178 ± 2 |
| CS(=O)/C=C\[O-].F | -134 ± 2 | 187 ± 2 |
| CS(=O)/C=C/[O-].F | -186 ± 2 | 188 ± 2 |
| CS[O-].FC1CO1 | 33 ± 2 | 192 ± 2 |
| C=S([O-])C1CO1.F | 45 ± 2 | 249 ± 2 |
| C/S([O-])=C\OCF | 62 ± 2 | 258 ± 2 |

Start: C#CC1CO1.[O-]O

| product | reaction energy (kJ/mol) | barrier (kJ/mol) |
|---|---|---|
| [CH-]=C(OO)C1CO1 | -49 ± 1 | 6 ± 1 |

Start: BrC1CO1.[O-]O

| product | reaction energy (kJ/mol) | barrier (kJ/mol) |
|---|---|---|
| OO.[Br-].[C]1CO1 | -35 ± 2 | 3 ± 2 |
| Br[C-]1CO1.OO | -16 ± 2 | 4 ± 2 |
| OOC1CO1.[Br-] | -214 ± 2 | 35 ± 3 |
| O=CC[OH+][O-].[Br-] | -193 ± 2 | 40 ± 2 |

Start: FC(F)(F)OC1CO1.[OH-]

| product | reaction energy (kJ/mol) | barrier (kJ/mol) |
|---|---|---|
| FC(F)(F)O[C-]1CO1.O | -26 ± 3 | 7 ± 3 |
| FC(F)(F)OC1[CH-]O1.O | 3 ± 3 | 22 ± 3 |

Start: N#CC1CO1.[OH-]

| product | reaction energy (kJ/mol) | barrier (kJ/mol) |
|---|---|---|
| N#CC1[CH-]O1.O | 13 ± 2 | 24 ± 2 |
| N#CC([O-])CO | -180 ± 2 | 38 ± 2 |

Start: ClCC1CO1.[OH-]

| product | reaction energy (kJ/mol) | barrier (kJ/mol) |
|---|---|---|
| Cl[CH-]C1CO1.O | 3 ± 2 | 20 ± 2 |
| C=C1CO1.O.[Cl-] | -129 ± 2 | 31 ± 2 |
| OCC1CO1.[Cl-] | -175 ± 2 | 35 ± 2 |
| ClCC1[CH-]O1.O | 39 ± 2 | 44 ± 2 |
| ClC[C-]1CO1.O | 37 ± 2 | 47 ± 2 |
| C=COCO.[Cl-] | -185 ± 2 | 159 ± 2 |
| O.[CH]OC=C.[Cl-] | 28 ± 2 | 268 ± 9 |

Start: COCC1CO1.[OH-]

| product | reaction energy (kJ/mol) | barrier (kJ/mol) |
|---|---|---|
| COCC1[CH-]O1.O | 53 ± 1 | 57 ± 1 |
| CO.[O-]CC1CO1 | -68 ± 1 | 132 ± 1 |
| [CH2-]OC(O)COC | 61 ± 1 | 171 ± 1 |

Start: FC(F)(F)C1CO1.[OH-]

| product | reaction energy (kJ/mol) | barrier (kJ/mol) |
|---|---|---|
| FC(F)(F)[C-]1CO1.O | -14 ± 2 | 4 ± 2 |
| FC(F)(F)C1[CH-]O1.O | 14 ± 2 | 22 ± 2 |
| [O-]C(CO)C(F)(F)F | -185 ± 2 | 30 ± 2 |
| COC([O-])C(F)(F)F | -152 ± 2 | 259 ± 9 |

Start: CS(=O)C1CO1.[OH-]

| product | reaction energy (kJ/mol) | barrier (kJ/mol) |
|---|---|---|
| C/S([O-])=C1/CO1.O | -8 ± 2 | 15 ± 2 |
| C=S([O-])C1CO1.O | -10 ± 2 | 20 ± 2 |
| CS(=O)C([O-])CO | -188 ± 2 | 62 ± 2 |
| CS[O-].O=CCO | -193 ± 2 | 65 ± 2 |
| C/S([O-])=C/OCO | -42 ± 2 | 210 ± 2 |

Start: CC#CC1CO1.[OH-]

| product | reaction energy (kJ/mol) | barrier (kJ/mol) |
|---|---|---|
| C[C-]=C=C1CO1.O | -2 ± 1 | 10 ± 1 |
| CC#CC1[CH-]O1.O | 22 ± 1 | 27 ± 1 |
| C/C(O)=[C-]/C1CO1 | -41 ± 1 | 40 ± 1 |

Start: C=C(C)C1CO1.[OH-]

| product | reaction energy (kJ/mol) | barrier (kJ/mol) |
|---|---|---|
| O.[CH2-]/C(C)=C1\CO1 | 16 ± 1 | 26 ± 1 |
| O.[CH-]=C(C)C1CO1 | 35 ± 1 | 39 ± 1 |
| C=C(C)C(O)O[CH2-] | 73 ± 1 | 150 ± 1 |